Lowest calculated barriers found (gas phase, electronic energies; products apart)

Reactions of CCC(N)(O[SiH3])C(C)(C)N

| product | barrier (kcal/mol) | reaction energy (kcal/mol) |
|---|---|---|
| C/C=C(/N)C(C)(C)N.O[SiH3] | 42 ± 1 | +23 ± 1 |
| CCC(=N)C(C)(C)N.O[SiH3] | 46 ± 1 | +15 ± 1 |
| C=C(C)C(N)(CC)O[SiH3].N | 73 ± 1 | +19 ± 1 |
| C.CCC(N)(O[SiH3])C(C)=N | 85 ± 2 | +14 ± 1 |
| CCC(N)([SiH2]O)C(C)(C)N | 88 ± 1 | -7 ± 1 |
| CC(C)N.CCC(=N)O[SiH3] | 96 ± 1 | +13 ± 1 |